Computed reactions and their energies (gas phase, no zero-point energy; products apart; machine-learned potential, ±0.6 kcal/mol)

reaction, reaction energy (kcal/mol)
C/C=C(C)/N=C(/C)[SiH2]C>>C[SiH2][C@]1(C)N=C(C)[C@@H]1C,2
C/C=C(C)/N=C(/C)[SiH2]C>>CC1=N[C@H](C)[Si@@H](C)[C@H]1C,-22
C/C=C(C)/N=C(/C)[SiH2]C>>CC/C(C)=N\C(C)=[SiH]/C,19
C/C=C(C)/N=C(/C)[SiH2]C>>CC/C(C)=N\C1(C)C[SiH2]1,24
C/C=C(C)/N=C(/C)[SiH2]C>>CC1=N[C@H](C)[SiH2]C[C@@H]1C,-13
BC1(O)C=C1>>[OH+]=C1[BH2-]C=C1,-19
BC1(O)C=C1>>O[C@]12B[C@@H]1C2,-28
BC1(O)C=C1>>BC1=CC1O,-7
CCC1(C)OOOC1(C)C>>CC(C)=O.CC/C(C)=[O+]/[O-],-12
CCC1(C)OOOC1(C)C>>C=C(C)C(C)(CC)OOO,15
CCC1(C)OOOC1(C)C>>C=C(CC)C(C)(C)OOO,15
CCOC(C)CC(N)=O>>CCOC(C)CC(=N)O,13
CCOC(C)CC(N)=O>>CCOC(C)C=C=O.N,38
CCOC(C)CC(N)=O>>C=C(C)OCC.NC=O,24
CCOC(C)CC(N)=O>>CCOC(C)C.N=C=O,17
CCOC(C)CC(N)=O>>CC=O.CCCC(N)=O,7